Calculated reactions, lowest barriers found (gas phase, no zero-point energy; relative to separate molecules; products apart, ions in contact)

Reactions of C=C1C(=N)P1N.C=C1CC1(C)S

| product | reaction energy (kcal/mol) | barrier (kcal/mol) | kind |
|---|---|---|---|
| C[C@]1(S)C[C@]12CNC1=C(C2)P1N | -52.6 ± 0.8 | 23.1 ± 0.9 | [4+2] cycloaddition |
| C=C(C=N)P=[NH2+].C=C1CC1(C)[S-] | 2.6 ± 2.2 | 27.0 ± 0.9 |  |
| C=C1C[C@]1(C)SC[C@H]1C(=N)P1N | -29.5 ± 0.9 | 38.9 ± 0.9 | addition |


Reactions of F[C@H]1O[C@@H]1F.N=C1CC=CO1

| product | reaction energy (kcal/mol) | barrier (kcal/mol) | kind |
|---|---|---|---|
| O[C@H](F)[C@@H](F)/N=C1/CC=CO1 | -36.9 ± 0.8 | 42.9 ± 0.8 |  |


Reactions of C=NC(C)(C)C=O

| product | reaction energy (kcal/mol) | barrier (kcal/mol) | kind |
|---|---|---|---|
| C#N.CC(C)=CO | 9.2 ± 0.5 | 47.4 ± 0.5 | loss of hydrogen cyanide |
| CC1=NCOC1C | -12.6 ± 0.5 | 61.7 ± 0.5 |  |
| CC(C)=NCC=O | -3.9 ± 0.5 | 67.9 ± 0.6 | [1,3] shift of a group |